[1,5] hydrogen shift: 10 computed examples (gas phase, electronic energies; closed-shell steps only; from a machine-learned potential)

(barrier, reaction energy; kcal/mol)
N/C(=C\C=O)NO[SiH3] | N=C(/C=C\O)NO[SiH3] | 8.9 ± 0.6 | 5.2 ± 0.6
CC(C#N)c1ccc(F)cc1 | CC(C#N)=C1C=CC(F)C=C1 | 97.9 ± 0.8 | 24.5 ± 0.8
C=NC1=C(S)CCC1 | C/N=C1/CCCC1=S | 28.7 ± 0.6 | 3.1 ± 0.6
CC(Br)=C=C1C=CCC1 | C/C(Br)=C\C1=CC=CC1 | 72.4 ± 0.6 | -14.2 ± 0.6
CC(=O)C1=NOCC=C1C | CC(=O)C1=C(C)C=CON1 | 48.7 ± 0.7 | 8.0 ± 0.7
CC1=CC(C)C(C)=C1C | CC1=C(C)C(C)=C(C)C1 | 31.6 ± 0.4 | -1.6 ± 0.4
O=CC1=C(Cl)CCCS1 | O/C=C1/SCCC=C1Cl | 66.0 ± 0.6 | 6.8 ± 0.6
C/C=C(\O)C(S)=C(N)N | CC/C(O)=C(/S)C(=N)N | 23.1 ± 0.6 | -4.1 ± 0.6
C=CC(C=C)=C(C)F | C=C/C(=C\C)C(=C)F | 72.1 ± 0.6 | 1.7 ± 0.6
CC1=CCN=C1F | Cc1cc[nH]c1F | 41.5 ± 0.5 | -2.6 ± 0.5